Isomers, calculated energies in kJ/mol (gas phase, electronic energies; best shapes found)

isomer,energy
C#CCC(=O)C(C)(C)Br,0
CC(C)(Br)C(=O)C1C=C1,68 ± 3
CC(C)(Br)C(O)=C1C=C1,140 ± 3

isomer,energy
CC1CC=CO1,0
CC/C=C\C=O,8 ± 1
CC1C=COC1,11 ± 1
C/C=C/C=C\O,27 ± 1
O=CCC1CC1,45 ± 1
O/C=C\C1CC1,71 ± 1
CCC=C=CO,104 ± 1
CCC1C=CO1,108 ± 1